Calculated barriers (electronic energies, gas phase; relative to separate molecules; closed-shell steps only)

Start: CNC(O)(SCN)N(C)C

| product | barrier (kcal/mol) | kind |
|---|---|---|
| CNC(=O)N(C)C.NCS | 18.6 ± 0.7 |  |
| C/N=C(\O)N(C)C.NCS | 19.9 ± 0.7 |  |
| C/N=C(/SCN)N(C)C.O | 48.5 ± 0.7 | loss of water |
| C.C=NC(O)(NC)SCN | 80.1 ± 2.1 | loss of methane |

Start: C=C(NCS)C1=CCC1

| product | barrier (kcal/mol) | kind |
|---|---|---|
| C/C(=[NH+]\C[S-])C1=CCC1 | 24.8 ± 0.6 | [1,5] hydrogen shift |
| C=CC(=C)C(=C)NCS | 35.2 ± 0.6 | ring opening |
| C=C([NH2+]C[S-])C1=CCC1 | 39.9 ± 0.6 | [1,3] hydrogen shift |
| C=NC(=C)C1=CCC1.S | 48.7 ± 0.6 | loss of hydrogen sulfide |
| SCNC1=C2CCC2C1 | 59.5 ± 0.7 | ring closure (ring of 4) |
| C/C(=N/CS)C1=CCC1 | 65.8 ± 0.6 | [1,3] hydrogen shift |
| C1=C(C2CSCN2)CC1 | 68.5 ± 0.6 |  |

Start: CC1(C)C[SiH2]C(N)=CN1N

| product | barrier (kcal/mol) | kind |
|---|---|---|
| C=C(C)C.N/N=C/C(N)=[SiH2] | 55.5 ± 0.7 | retro-[4+2] cycloaddition |
| CC1(C)C[SiH-]C(N)C=[N+]1N | 68.7 ± 0.7 | [1,2] hydrogen shift |
| C=C(C)C[SiH2]/C(N)=C\NN | 73.9 ± 0.7 |  |

Start: CB(S)CF.CC1C(Cl)=C1Cl

| product | barrier (kcal/mol) | kind |
|---|---|---|
| C[C@@H]1[C@](C)(Cl)[C@@]1(Cl)B(S)CF | 21.9 ± 0.8 |  |
| CB(S)[C@@]1(Cl)[C@H](C)[C@@]1(Cl)CF | 27.8 ± 0.8 |  |
| C.FCB(S)CC1C(Cl)=C1Cl | 50.6 ± 0.8 |  |